[R]C=NC with hydrazine (addition): computed barriers against R (electronic energies, gas phase; relative to separate molecules; closed-shell steps only; lowest routes found; ±2 kJ/mol)

R = ethyl: CC/C=N/C.NN → CCC(NC)NN

barrier, reaction energy (kJ/mol)
R = methoxymethyl, 166, -69
R = ethyl, 182, -62
R = H, 183, -74
R = cyclobutyl, 199, -57
R = isopropenyl, 217, -43